Computed reactions, easiest found (gas phase, no zero-point energy; reactants and products apart; closed-shell steps only; ±2 kJ/mol)

Start: N[C@@H](BP)C[C@H]1CN1

| product | reaction energy (kJ/mol) | barrier (kJ/mol) | kind |
|---|---|---|---|
| C/N=C/CC(N)BP | -46 | 284 |  |
| NC/C=C/C(N)BP | -45 | 294 |  |

Start: O=C(Cl)C[N+](=O)[O-].[SiH4]

| product | reaction energy (kJ/mol) | barrier (kJ/mol) | kind |
|---|---|---|---|
| O=[N+]([O-])CC(Cl)O[SiH3] | -165 | 144 | addition |
| O=CC[N+](=O)[O-].[SiH3]Cl | -115 | 149 |  |
| O=C(Cl)CN(O)O[SiH3] | -152 | 155 | addition |
| O=C(Cl)C[NH+]([O-])O[SiH3] | -85 | 207 | addition |

Start: C[C@@]1(Cl)N[C@@]1(O)Cl

| product | reaction energy (kJ/mol) | barrier (kJ/mol) | kind |
|---|---|---|---|
| CC(=N)C(=O)Cl.Cl | -69 | 114 | loss of hydrogen chloride |
| CC1(Cl)NC1=O.Cl | 44 | 129 | loss of hydrogen chloride |
| CC(Cl)(Cl)C(=N)O | -100 | 168 |  |
| CC1(Cl)N=C1O.Cl | 70 | 181 | loss of hydrogen chloride |
| CC1=NC1(O)Cl.Cl | 71 | 208 | loss of hydrogen chloride |